Partners for FC[SiH3]: lowest calculated barriers found (gas phase, no zero-point energy; reactants and products apart; closed-shell steps only; from a machine-learned potential, ±0.5 kcal/mol)

| partner | products | barrier (kcal/mol) | reaction energy (kcal/mol) |
|---|---|---|---|
| ozone | OOO[SiH2]CF | 16 | -78 |
| dimethylborane | C.CB[SiH2]CF | 23 | 4 |
| hydrogen sulfide | FC[SiH2]S.[H][H] | 46 | -10 |
| trimethylphosphine | CP(C)(C)(F)C[SiH3] | 52 | -31 |
| phosphine | FC[SiH2]P.[H][H] | 58 | -1 |
| trimethylamine | C.CN(C)[SiH2]CF | 77 | -28 |